Computed reactant, transition state and product (gas phase, no zero-point energy; ±2 kJ/mol)

CCC(S)(Cl)SCB(C)C → CCC(=S)SCB(C)C.Cl (loss of hydrogen chloride)

Reactant (Å):
C 2.40 -2.24 -1.41
C 1.94 -1.02 -2.18
C 0.58 -0.47 -1.76
S -0.78 -1.65 -2.02
Cl 0.29 1.01 -2.77
S 0.63 -0.06 -0.00
C -0.92 0.82 0.23
B -1.24 1.18 1.73
C -0.58 0.47 2.96
C -2.29 2.32 1.97
H 1.68 -3.05 -1.48
H 3.35 -2.60 -1.82
H 2.56 -2.02 -0.35
H 2.66 -0.20 -2.07
H 1.88 -1.24 -3.24
H -0.79 -1.56 -3.35
H -1.75 0.17 -0.10
H -0.95 1.70 -0.41
H 0.17 -0.29 2.73
H -1.37 -0.00 3.56
H -0.13 1.22 3.62
H -3.07 2.36 1.21
H -2.75 2.30 2.96
H -1.75 3.27 1.89

Transition state (Å), 123 kJ/mol above it:
C 2.48 -2.26 -1.52
C 1.95 -0.91 -2.02
C 0.58 -0.66 -1.48
S -0.81 -1.35 -2.24
Cl 0.29 1.29 -3.32
S 0.53 -0.06 0.09
C -1.21 0.27 0.42
B -1.32 1.06 1.79
C -0.78 0.42 3.11
C -2.00 2.47 1.78
H 1.81 -3.07 -1.80
H 3.45 -2.45 -1.97
H 2.59 -2.27 -0.44
H 2.61 -0.10 -1.72
H 1.88 -0.91 -3.11
H -0.50 -0.48 -3.31
H -1.73 -0.69 0.50
H -1.59 0.80 -0.46
H -0.17 -0.47 2.99
H -1.66 0.14 3.70
H -0.24 1.14 3.72
H -2.90 2.49 1.17
H -2.21 2.88 2.76
H -1.30 3.14 1.27

Product (Å), at -18 kJ/mol:
C 2.24 -1.82 -2.08
C 2.02 -0.32 -1.95
C 0.64 -0.01 -1.43
S -0.71 -0.13 -2.36
Cl 0.93 -0.69 -5.51
S 0.65 0.39 0.24
C -1.07 0.61 0.66
B -1.37 0.79 2.20
C -0.27 0.54 3.29
C -2.82 1.23 2.59
H 1.53 -2.25 -2.79
H 3.24 -2.03 -2.44
H 2.10 -2.32 -1.12
H 2.77 0.10 -1.27
H 2.14 0.16 -2.92
H 0.27 -0.51 -4.40
H -1.61 -0.28 0.33
H -1.48 1.43 0.07
H 0.08 -0.49 3.20
H -0.61 0.70 4.31
H 0.61 1.16 3.10
H -3.56 1.16 1.80
H -3.19 0.71 3.48
H -2.76 2.29 2.89

Changing bonds at start, saddle and product (Å; atoms numbered as listed): C3–Cl5 1.81, 2.70, 4.14; S4–H16 1.34, 1.42, 2.29; Cl5–H16 2.84, 1.94, 1.30


C=C(C)C(C)PBr → C[C@H]1CP(Br)[C@H]1C

Reactant (Å):
C 1.25 -0.98 1.00
C 0.10 -0.35 0.74
C -0.96 -0.15 1.78
C -0.19 0.25 -0.62
C 0.09 -0.67 -1.81
P 0.93 1.73 -0.68
Br -0.14 3.01 -2.18
H 2.02 -1.11 0.24
H 1.46 -1.37 1.98
H -0.65 -0.55 2.74
H -1.88 -0.65 1.48
H -1.19 0.91 1.90
H -1.22 0.59 -0.65
H -0.12 -0.15 -2.74
H 1.13 -0.99 -1.82
H -0.54 -1.55 -1.75
H 0.37 2.37 0.45

Transition state (Å), 221 kJ/mol above it:
C 1.35 -0.71 0.88
C 0.15 0.03 0.75
C -0.97 -0.18 1.75
C -0.22 0.38 -0.68
C -0.10 -0.66 -1.77
P 1.00 1.75 -0.63
Br 0.32 3.09 -2.31
H 1.93 -1.00 0.02
H 1.75 -0.93 1.86
H -0.58 -0.29 2.76
H -1.51 -1.10 1.49
H -1.67 0.65 1.73
H -1.22 0.82 -0.68
H -0.34 -0.21 -2.74
H 0.90 -1.07 -1.84
H -0.80 -1.48 -1.61
H 0.49 1.23 1.03

Product (Å), at -26 kJ/mol:
C 1.59 0.13 0.39
C 0.15 0.15 0.96
C -0.47 -1.18 1.31
C -0.48 0.96 -0.22
C -1.01 0.10 -1.35
P 1.21 1.74 -0.44
Br 1.77 1.45 -2.58
H 1.71 -0.68 -0.34
H 2.41 0.11 1.09
H 0.08 -1.65 2.13
H -0.44 -1.86 0.46
H -1.51 -1.07 1.62
H -1.24 1.68 0.09
H -1.27 0.72 -2.21
H -0.27 -0.63 -1.69
H -1.90 -0.44 -1.03
H 0.14 0.79 1.85

Changing bonds at start, saddle and product (Å; atoms numbered as listed): P6–H17 1.41, 1.82, 2.69; C1–P6 3.20, 2.91, 1.85; C2–H17 2.75, 1.27, 1.09


C/N=N/C(C)(C)CO → C=O.CNN=C(C)C (loss of formaldehyde)

Reactant (Å):
C 1.09 -0.03 2.74
N 0.64 0.36 1.40
N 0.15 -0.58 0.77
C -0.33 -0.24 -0.59
C -1.76 -0.74 -0.66
C 0.56 -1.02 -1.55
C -0.31 1.26 -0.89
O 0.98 1.82 -0.97
H 0.87 -1.07 2.94
H 2.16 0.17 2.81
H 0.59 0.62 3.46
H -2.15 -0.63 -1.67
H -2.40 -0.18 0.03
H -1.81 -1.80 -0.39
H 0.20 -0.88 -2.57
H 0.54 -2.08 -1.31
H 1.59 -0.65 -1.50
H -0.77 1.41 -1.86
H -0.92 1.78 -0.14
H 1.32 1.78 -0.07

Transition state (Å), 148 kJ/mol above it:
C 1.32 0.22 2.50
N 1.05 -0.07 1.10
N -0.14 -0.48 0.84
C -0.46 -0.42 -0.49
C -1.84 -0.95 -0.78
C 0.60 -0.82 -1.51
C -0.47 1.40 -0.65
O 0.68 1.87 -0.31
H 0.69 -0.42 3.11
H 2.37 0.03 2.71
H 1.10 1.27 2.71
H -2.23 -0.50 -1.69
H -2.51 -0.72 0.04
H -1.82 -2.03 -0.92
H 0.16 -0.82 -2.50
H 0.95 -1.83 -1.28
H 1.44 -0.14 -1.51
H -0.70 1.36 -1.73
H -1.35 1.69 -0.06
H 1.39 0.65 0.40

Product (Å), at 64 kJ/mol:
C 1.09 0.18 2.42
N 1.03 -0.46 1.12
N -0.28 -0.61 0.70
C -0.45 -0.88 -0.55
C -1.86 -1.10 -1.02
C 0.67 -1.00 -1.53
C -0.31 2.16 -0.28
O 0.89 2.23 -0.41
H 0.54 -0.42 3.14
H 2.13 0.24 2.74
H 0.67 1.19 2.42
H -2.11 -0.40 -1.82
H -2.55 -0.97 -0.20
H -1.97 -2.10 -1.43
H 0.32 -1.38 -2.48
H 1.44 -1.66 -1.13
H 1.14 -0.03 -1.71
H -0.98 1.97 -1.13
H -0.80 2.30 0.70
H 1.60 0.04 0.45

Changing bonds at start, saddle and product (Å; atoms numbered as listed): C4–C7 1.53, 1.83, 3.05; O8–H20 0.96, 1.58, 2.46; N2–H20 2.15, 1.07, 1.01